Loss of propene: 6 computed examples (electronic energies, gas phase; products apart; closed-shell steps only; from a machine-learned potential, ±0.6 kcal/mol)

(reaction energy; kcal/mol)
C=CCC[C@@H](C)[C@H](C)Cl → C=C(C)C(C)Cl.C=CC: 21.0
CC(C)CN=C=CCl → C=CC.C=N/C=C/Cl: 16.1
CCCSC(=N)CN → C=CC.NCC(N)=S: 12.1
CCCOC(Br)=C=NN → C=CC.N/N=C/C(=O)Br: -21.4
CCCCC#CCN=O → C=C=CCN=O.C=CC: 24.9
C=CC1(C(C)C)CO1 → C/C=C1/CO1.C=CC: 33.9